Calculated reaction energies (gas phase, electronic energies; closed-shell steps only; from a machine-learned potential, ±2 kJ/mol)

From C=C1NC1COC
* C=C=NCCOC, ΔE -58 kJ/mol
* COC[C@@H]1[C@H]2CN12, ΔE 27 kJ/mol
* C#CC(N)COC, ΔE -25 kJ/mol